Calculated relative energies of isomers, kJ/mol (gas phase, no zero-point energy; best shapes found; ±3 kJ/mol)

isomer,energy
CC(=O)C1=CC(O)CCN1,0
C=C(NCCC=O)C(C)=O,63
CC(=O)/C=C/C(O)CC=N,69
C=CC(O)CC(=N)C(C)=O,75
C=C([O-])C1=[NH+]CCC(O)C1,98
C/C(O)=C1\NC[C@H]2[C@@H](O)[C@@H]12,129
C[C@]1(O)C2=NCC[C@H](O)[C@H]21,205
CC(=O)C1=[NH+]CCC([O-])C1,205